Computed reactions, easiest found (electronic energies, gas phase; reactants and products apart; closed-shell steps only)

Reactions of NCc1coc(N)c1
- NC1=CC2(CN2)CO1: barrier 304 ± 2 kJ/mol; ΔE 98 ± 2 kJ/mol
- N=C1CC(CN)=CO1: barrier 321 ± 2 kJ/mol; ΔE 15 ± 2 kJ/mol  ([1,3] hydrogen shift)
- N=C=CC(C=O)CN: barrier 381 ± 2 kJ/mol; ΔE 104 ± 2 kJ/mol
- C=N.Nc1ccco1: barrier 441 ± 3 kJ/mol; ΔE 96 ± 2 kJ/mol
Reactions of C=C(C)C(=C=C(O)CN)NC
- C=C(C)C#CC(O)CN.C=N: barrier 222 ± 3 kJ/mol; ΔE 107 ± 3 kJ/mol
- C=C(C)/C(=C/C(O)=C/N)NC: barrier 259 ± 3 kJ/mol; ΔE -78 ± 3 kJ/mol  ([1,3] hydrogen shift)
- C=CC.CNC#CC(=O)CN: barrier 307 ± 4 kJ/mol; ΔE 90 ± 3 kJ/mol  (loss of propene)
Reactions of N#C/C=N\C=O.O=COC1CN1
- N#C[C@H]1N=CO[C@@H](O[C@@H]2CN2)O1: barrier 77 ± 4 kJ/mol; ΔE -51 ± 4 kJ/mol  ([4+2] cycloaddition)
- N#C[C@H](/N=C\O)[C@]1(OC=O)CN1: barrier 159 ± 4 kJ/mol; ΔE -111 ± 4 kJ/mol  (addition)
- N#C[C@H](N=C=O)OCO[C@H]1CN1: barrier 165 ± 4 kJ/mol; ΔE -38 ± 4 kJ/mol  (addition)
- N#C[C@H](/N=C\O)C(=O)O[C@@H]1CN1: barrier 166 ± 4 kJ/mol; ΔE -109 ± 4 kJ/mol  (addition)
- N#CC/N=C\OC(=O)OC1CN1: barrier 175 ± 4 kJ/mol; ΔE -103 ± 4 kJ/mol  (addition)
Reactions of C=CC(C)CSC(=C)C
- C=C1CCCC(C)CS1: barrier 191 ± 3 kJ/mol; ΔE -70 ± 3 kJ/mol
- C[C@H]1CS[C@@]2(C)C[C@@H]1C2: barrier 228 ± 9 kJ/mol; ΔE -60 ± 3 kJ/mol
- C=C=C.C=CC(C)CS: barrier 381 ± 3 kJ/mol; ΔE 157 ± 3 kJ/mol
- C=CC1CSC(C)(C)C1: barrier 388 ± 3 kJ/mol; ΔE -79 ± 3 kJ/mol
- C=C[C@H]1CC[C@H](C)SC1: barrier 435 ± 3 kJ/mol; ΔE -81 ± 3 kJ/mol
- C.C#CSCC(C)C=C: barrier 505 ± 3 kJ/mol; ΔE 152 ± 3 kJ/mol  (loss of methane)
Reactions of CCCC(S)OC=O
- CCCC=S.O=CO: barrier 118 ± 2 kJ/mol; ΔE 62 ± 2 kJ/mol  (loss of formic acid)
- CC/C=C/OC=O.S: barrier 298 ± 2 kJ/mol; ΔE 92 ± 2 kJ/mol  (loss of hydrogen sulfide)
Reactions of CC(=S)N=S.CC(Br)OCO
- C/C(S)=N/S.CC(Br)OC=O: barrier 58 ± 9 kJ/mol; ΔE -157 ± 9 kJ/mol
- CC(=S)NSOCOC(C)Br: barrier 125 ± 9 kJ/mol; ΔE -143 ± 9 kJ/mol  (addition)